Isomers, calculated energies in kcal/mol (electronic energies, gas phase; best shapes found)

CC(=O)CC1(C)CNC1  0.0
CC12CC(O)CN(C1)C2  8.6 ± 0.7
C=C(O)CC1(C)CNC1  11.4 ± 0.6
C=C(O)CC1(C)CN1C  18.0 ± 0.6

O=C1C(O)CCN1CF  0.0
CCN(CF)C(=O)C=O  16.1 ± 0.6
OC1=C(O)N(CF)CC1  27.9 ± 0.6
O=CC(O)C/C=N/CF  30.6 ± 0.6
O[C@]12O[C@H]1CCN2CF  33.9 ± 0.6
O=CCCN([C]O)CF  53.1 ± 0.6
O=C1C(O)[CH-]C[NH+]1CF  79.8 ± 0.6

C=C(C#CC)C(Cl)N(C)C  0.0
C=C=C=C(C)C(Cl)N(C)C  9.9 ± 0.7
C=CC1=C(C)C1(Cl)N(C)C  10.3 ± 0.7

C=C1CCCC(=O)/C1=C\OC  0.0
C=CC/C(C)=C1\COCC1=O  4.7 ± 0.4
C=CCC1=C(COC)C(=O)C1  25.5 ± 0.5
C=CCC(=C)C(=C=O)COC  26.8 ± 0.4
COCC(=C=O)[C@]12CC[C@H]1C2  38.9 ± 0.4

COP(=O)(CC(O)CCl)OC  0.0
COC(CCl)CP(=O)(O)OC  1.3 ± 0.8
COP1(O)(OC)CC(CCl)O1  19.7 ± 0.8
COP(O)(=CC(O)CCl)OC  39.9 ± 0.8

CCCC(CC)C(C)=O  0.0
CCCCCCC(C)=O  1.2 ± 0.4
C=C(O)CCCCCC  11.9 ± 0.4
CC/C=C/C(C)(O)CC  12.5 ± 0.4
CCC[C@H]1CC[C@@]1(C)O  15.0 ± 0.4